Isomers, calculated energies in kcal/mol (electronic energies, gas phase; best shapes found; ±0.6 kcal/mol)

isomer,energy
C=C=C=CC(F)=S,0.0
FCC#CC=C=S,5.0
C=C=C(F)C=C=S,5.5
FC=C=C=CC=S,8.6
FC=C=C1C=C1S,37.1

isomer,energy
Cc1ccc(/C=[N+](\C)[B-](F)(F)F)cc1,0.0
Cc1ccc(C2C[NH+]2[B-](F)(F)F)cc1,10.6
Cc1ccc(/C=[NH+]/C[B-](F)(F)F)cc1,26.9

isomer,energy
CC(=S)C(Cl)CN=C=O,0.0
CC(=O)SC1=NCC1Cl,19.2
C=N/C(=C/Cl)OC(C)=S,29.3
CC(=S)OC1=NCC1Cl,29.9
C=C(S)OC1=NCC1Cl,40.7

isomer,energy
CC1=[NH+]CCC(C)O1,0.0
CC(C)=C/[NH+]=C(/C)O,14.7
CC(=O)/[NH+]=C\C(C)C,24.5
[CH]N/C(C)=[O+]\C(C)C,91.1